Computed barriers and reaction energies (electronic energies, gas phase; products apart; ±0.5 kcal/mol)

O/C(=C/[NH2:1])[CH2:2][NH2:3] → OC(C=[NH:1])=[CH2:2].[NH3:3] (loss of ammonia): broken N1-H4, C2-N3; formed N3-H4; Ea = 41 kcal/mol, ΔE = 3 kcal/mol

NC/C(=[CH:1]\N)[OH:2] → NCC([CH2:1]N)=[O:2] ([1,3] hydrogen shift): broken O2-H3; formed C1-H3; Ea = 60 kcal/mol, ΔE = -10 kcal/mol

NC/[C:2](O)=C\[NH2:1] → NC[CH:2](O)C=[NH:1] ([1,3] hydrogen shift): broken N1-H3; formed C2-H3; Ea = 68 kcal/mol, ΔE = -4 kcal/mol

NC/[C:2](=[CH:1]\N)[OH:3] → NC[C:2]#[C:1]N.[OH2:3] (loss of water): broken C1-H4, C2-O3; formed O3-H4; Ea = 81 kcal/mol, ΔE = 30 kcal/mol

N/C=[C:1](/[OH:2])[CH2:3]N → NC=[C:1]=[CH:3]N.[OH2:2] (loss of water): broken C1-O2, C3-H4; formed O2-H4; Ea = 86 kcal/mol, ΔE = 25 kcal/mol